Lowest calculated barriers found (gas phase, no zero-point energy; products apart; ±0.02 eV)

Reactant: C[C@]1(O)CC(=O)[C@H]1F
Product: CC(=O)C/C(O)=C/F
Reaction energy: -0.26 eV
Barrier: 1.37 eV

Reactant: C[C@]1(O)CC(=O)[C@H]1F
Product: C=C(O)C(F)C(C)=O
Reaction energy: -0.20 eV
Barrier: 1.52 eV

Reactant: C[C@]1(O)CC(=O)[C@H]1F
Product: C=C(C)O.O=C=CF
Reaction energy: 1.60 eV
Barrier: 1.91 eV